[1,6] hydrogen shift, calculated reaction energy (gas phase, electronic energies; closed-shell steps only; from a machine-learned potential, ±0.6 kcal/mol)

(reaction energy; kcal/mol)
COC(OC(C)=O)C(C)=S → C=C([S-])C(OC)OC(C)=[OH+]: 46.0
FC1=CCN=C=C1 → FC1=C[C]N=CC1: 8.0
C=CN(C)C1=CCO1 → C[CH-]/[N+](C)=C1/C=CO1: 38.1
CC1=CCN=C=C1 → CC1=C[C]N=CC1: 7.7